Loss of acetaldehyde, calculated barrier (gas phase, electronic energies; closed-shell steps only; from a machine-learned potential)

(barrier; kcal/mol)
- C=COC(/C=C/CF)CC(=O)O → CC=O.O=C(O)CC=C=CCF: 59.0 ± 0.8
- C=C/C=C/C(O)OC=C → C=C/C=C/C=O.CC=O: 32.6 ± 0.4
- C=C/C=C/C(OC)OC=C → C=CC=C=COC.CC=O: 55.7 ± 0.4
- C=COC(N)/C=C/CN → CC=O.N=C/C=C/CN: 33.9 ± 0.6
- C=COC(/C=C\S)CCl → CC=O.S/C=C\C=C\Cl: 48.3 ± 0.7
- C=COC(Br)C=C → C=C=CBr.CC=O: 61.7 ± 0.5
- C=COC(C=C)CC(C)=O → C=C=CCC(C)=O.CC=O: 57.9 ± 0.4
- C=COC/C=C/C#CC → C=C=CC#CC.CC=O: 59.8 ± 0.4
- C=COC(/C=C/OC)CN → CC=O.CO/C=C/C=C\N: 48.2 ± 0.7
- C=COC(C=C)[Si](C)(C)C → C=C=C[Si](C)(C)C.CC=O: 51.3 ± 0.7